Isomers by computed energy, kcal/mol (electronic energies, gas phase; best shapes found; ±0.6 kcal/mol)

CN(C)C1CNCO1 < CN(C)/C=C/NCO ≈ CN(C)C/C=N/CO
0, 8, 8

CS(=O)(=O)CNC(=O)CN < CS(=O)(=O)CNC1(O)CN1 < C=S(=O)(O)CNC(=O)CN < CS(=O)(O)=CNC(=O)CN < C=S1(=O)CNC(O)(CN)O1 < CS1(=O)(O)CN/C(=C\N)O1
0, 38, 43, 46, 57, 66

NC(F)C(=O)NCCl < N=C(OCCl)C(N)F < N/C(F)=C(\O)NCCl < O[C@@]1(NCCl)N[C@@H]1F
0, 18, 23, 37

O=C1[SiH2]NCC1[SiH3] < C=C([SiH3])C(=O)[SiH2]N < CC1([SiH3])N[SiH2]C1=O < CC(=[SiH2])N[SiH2]C=O < CC1([SiH2-])[NH2+][SiH2]C1=O < CC1([SiH3])[NH+]2[SiH-]C21O
0, 4, 14, 35, 53, 58